Easiest reactions found, calculated (gas phase, no zero-point energy; reactants and products apart; from a machine-learned potential, ±0.8 kcal/mol)

reactant: C=C(Cl)/C(N)=C/C=N
product: C=C(Cl)C(=N)/C=C\N
barrier: 30.5 kcal/mol
reaction energy: -7.5 kcal/mol

reactant: C=C(Cl)/C(N)=C/C=N
product: C/C(Cl)=C(/N)C1C=N1
barrier: 75.2 kcal/mol
reaction energy: +22.4 kcal/mol


reactant: CC[C@@](C)(OC)[C@](C)(F)OC
product: C=C(OC)C(C)(CC)OC.F
barrier: 50.2 kcal/mol
reaction energy: +18.3 kcal/mol

reactant: CC[C@@](C)(OC)[C@](C)(F)OC
product: C=C(CC)C(C)(F)OC.CO
barrier: 72.2 kcal/mol
reaction energy: +18.0 kcal/mol

reactant: CC[C@@](C)(OC)[C@](C)(F)OC
product: C/C=C(/C)C(C)(F)OC.CO
barrier: 72.3 kcal/mol
reaction energy: +16.4 kcal/mol

reactant: CC[C@@](C)(OC)[C@](C)(F)OC
product: CCC[C@@](C)(OC)[C@@](C)(O)F
barrier: 108.6 kcal/mol
reaction energy: -11.6 kcal/mol


reactant: CC(C)(C)C1=CC(=O)OC1=O.FB(F)F
product: CC(C)(C)/C(=C/C(=O)OB(F)F)C(=O)F
barrier: 29.1 kcal/mol
reaction energy: +12.3 kcal/mol


reactant: Br.O=C(O)CC1=CC(=O)OC1=O
product: O=C(O)CC1=CC(O)(Br)OC1=O
barrier: 20.6 kcal/mol
reaction energy: -0.1 kcal/mol

reactant: Br.O=C(O)CC1=CC(=O)OC1=O
product: O=C(O)C[C@@H]1C(=O)OC(=O)[C@H]1Br
barrier: 35.2 kcal/mol
reaction energy: -11.8 kcal/mol

reactant: Br.O=C(O)CC1=CC(=O)OC1=O
product: O=C(O)CC1(Br)CC(=O)OC1=O
barrier: 43.0 kcal/mol
reaction energy: -15.1 kcal/mol